Retro-[4+2] cycloaddition: 6 computed examples (gas phase, no zero-point energy; products apart; closed-shell steps only; machine-learned potential, ±0.6 kcal/mol)

barrier, reaction energy in kcal/mol
CC1=C=C(CO)CSC1 → C=C(C)C#CCO.C=S: 38, 27
C=C1C=NC(N)OC1=O → C=C=C/N=C/N.O=C=O: 39, 12
CC1(O)NNC=C=C1F → CC(=N)O.N=CC#CF: 42, -3
C=CC1C=CNC=C1 → C#C.C=C/C=C\C=N: 86, 53
COCC1C=CNC=C1 → C#C.COC/C=C\C=N: 86, 60
FC(F)C1C=CNC=C1 → C#C.N=C/C=C\C(F)F: 87, 64